Isomers, calculated energies in kcal/mol (gas phase, no zero-point energy; best shapes found; ±0.5 kcal/mol)

C=C(CCl)OCC  0.0
C=CC(Cl)OCC  2.5
CCOC1(Cl)CC1  10.3
C/C=[O+]/[C-](Cl)CC  46.7